Calculated reactions (gas phase, no zero-point energy; products apart; closed-shell steps only; machine-learned potential)

reactant: CC[C:1]1([Cl:2])[O:3][O:4]1
product: CC[C:1]([O:3][Cl:2])=[O:4]
bonds: broken C1–Cl2, O3–O4; formed Cl2–O3
barrier: 26.9 ± 2.2 kcal/mol
reaction energy: -41.7 ± 0.4 kcal/mol

reactant: C[CH2:1][C:2]1([Cl:3])OO1
product: C[CH:1]=[C:2]1OO1.[ClH:3]
bonds: broken C1–H4, C2–Cl3; formed Cl3–H4
barrier: 59.4 ± 2.1 kcal/mol
reaction energy: 29.1 ± 0.4 kcal/mol

reactant: Cl[C:3]1([CH2:2][CH3:1])[O:4][O:5]1
product: Cl[C:3]([CH3:2])=[O:4].[CH2:1]=[O:5]
bonds: broken C1–C2, C1–H6, C3–O5, O4–O5; formed C1–O5, C2–H6
barrier: 67.4 ± 0.8 kcal/mol
reaction energy: -53.8 ± 0.4 kcal/mol

reactant: C[CH2:1][C:2]1(Cl)O[O:3]1
product: C/[CH:1]=[C:2](\Cl)O[OH:3]
bonds: broken C1–H4, C2–O3; formed O3–H4
barrier: 67.4 ± 0.4 kcal/mol
reaction energy: 5.1 ± 0.4 kcal/mol


reactant: O=C1C(CF)=C[C@H](O)[C@@:1]1([OH:2])[F:3]
product: O=C1C(CF)=CC(O)[C:1]1=[O:2].[FH:3]
bonds: broken C1–F3, O2–H4; formed F3–H4
barrier: 51.6 ± 0.8 kcal/mol
reaction energy: 14.1 ± 0.8 kcal/mol


reactant: B[C:1]1=[CH:2]N(CCl)CO1
product: B[CH:1]1OCN(CCl)[C:2]1
bonds: broken C2–H3; formed C1–H3
barrier: 60.4 ± 0.6 kcal/mol
reaction energy: 39.6 ± 0.6 kcal/mol

reactant: BC1=C[N:1]([CH2:2][Cl:3])[CH2:4]O1
product: B/C(=C/[N:1]=[CH2:2])O[CH2:4][Cl:3]
bonds: broken N1–C4, C2–Cl3; formed Cl3–C4
barrier: 63.3 ± 0.6 kcal/mol
reaction energy: 16.7 ± 0.6 kcal/mol

reactant: ClCN1C=C([BH2:1])O[CH2:2]1
product: ClC[n+]1cc([BH3-:1])o[cH:2]1
bonds: broken C2–H3; formed B1–H3
barrier: 72.3 ± 0.6 kcal/mol
reaction energy: 18.4 ± 0.6 kcal/mol

reactant: BC1=[CH:1]N(CCl)[CH2:2]O1
product: [BH2-]=C1O[CH:2]=[N+](CCl)[CH2:1]1
bonds: broken C2–H3; formed C1–H3
barrier: 72.9 ± 0.6 kcal/mol
reaction energy: 24.7 ± 0.6 kcal/mol

reactant: Cl[CH2:2]N1C=C([BH2:1])OC1
product: Cl/[CH:2]=[N+]1/C=C([BH3-:1])OC1
bonds: broken C2–H3; formed B1–H3
barrier: 85.3 ± 0.6 kcal/mol
reaction energy: 38.1 ± 0.6 kcal/mol


reactant: CC[N:1]([CH2:2]CO)[O:3]C
product: CC/[N:1]=[CH:2]/CO.C[OH:3]
bonds: broken N1–O3, C2–H4; formed O3–H4
barrier: 58.5 ± 0.6 kcal/mol
reaction energy: -18.6 ± 0.6 kcal/mol

reactant: CC[N:1]([CH2:2]C[OH:3])[O:4]C
product: CC[NH:1][CH:2]1C[O:3]1.C[OH:4]
bonds: broken N1–O4, C2–H5, O3–H6; formed N1–H5, C2–O3, O4–H6
barrier: 72.3 ± 0.6 kcal/mol
reaction energy: -2.1 ± 0.6 kcal/mol

reactant: CCN(OC)[CH2:1][CH2:2][OH:3]
product: CCN(OC)[CH:1]=[CH2:2].[OH2:3]
bonds: broken C1–H4, C2–O3; formed O3–H4
barrier: 75.5 ± 0.6 kcal/mol
reaction energy: 11.8 ± 0.6 kcal/mol

reactant: C[O:4][N:3](CCO)[CH2:2][CH3:1]
product: C[O:4][CH3:1].OCC[N:3]=[CH2:2]
bonds: broken C1–C2, N3–O4; formed C1–O4
barrier: 94.5 ± 0.6 kcal/mol
reaction energy: -3.5 ± 0.6 kcal/mol